Computed reactant, transition state and product (electronic energies, gas phase; from a machine-learned potential, ±1.8 kJ/mol)

C/C=C(\C)C(OC)=C(C)C → C=C(C)/C(OC)=C(/C)CC ([1,5] hydrogen shift)

Reactant (Å):
C -0.73 -2.05 -2.30
C -0.68 -1.09 -1.15
C 0.41 -0.64 -0.52
C 1.82 -1.08 -0.81
C 0.27 0.35 0.57
O 0.84 -0.02 1.78
C 0.38 -1.26 2.28
C -0.26 1.58 0.46
C -0.74 2.15 -0.84
C -0.37 2.50 1.64
H 0.25 -2.40 -2.60
H -1.21 -1.59 -3.16
H -1.34 -2.93 -2.05
H -1.64 -0.71 -0.82
H 1.86 -2.00 -1.39
H 2.36 -1.23 0.13
H 2.35 -0.30 -1.35
H -0.70 -1.25 2.43
H 0.88 -1.41 3.24
H 0.63 -2.09 1.61
H -1.82 2.31 -0.82
H -0.50 1.52 -1.69
H -0.28 3.13 -1.00
H -1.38 2.90 1.71
H -0.11 2.01 2.57
H 0.30 3.36 1.51

Transition state (Å), 170 kJ/mol above it:
C 0.04 -1.06 -2.92
C -0.46 -0.45 -1.63
C 0.21 -0.73 -0.41
C 1.32 -1.74 -0.38
C 0.04 0.12 0.69
O 0.70 -0.20 1.87
C 0.00 -1.16 2.64
C -0.41 1.44 0.55
C -1.09 1.85 -0.62
C 0.06 2.48 1.53
H 1.09 -0.84 -3.08
H -0.52 -0.67 -3.77
H -0.07 -2.14 -2.92
H -1.55 -0.44 -1.57
H 0.94 -2.74 -0.62
H 1.81 -1.77 0.58
H 2.07 -1.51 -1.14
H -0.97 -0.77 2.96
H 0.61 -1.38 3.51
H -0.16 -2.08 2.07
H -2.04 1.41 -0.87
H -0.49 0.94 -1.53
H -1.07 2.92 -0.82
H -0.73 2.73 2.24
H 0.93 2.15 2.09
H 0.30 3.39 0.98

Product (Å), at +9 kJ/mol:
C 0.99 -0.69 -2.87
C -0.18 -0.52 -1.90
C 0.17 -0.89 -0.49
C 0.74 -2.26 -0.28
C 0.04 -0.04 0.55
O 0.55 -0.41 1.78
C -0.41 -0.38 2.83
C -0.50 1.34 0.50
C -1.74 1.60 0.08
C 0.42 2.42 0.99
H 1.83 -0.07 -2.56
H 0.70 -0.40 -3.87
H 1.33 -1.72 -2.91
H -1.01 -1.16 -2.23
H 0.16 -3.00 -0.84
H 0.75 -2.54 0.77
H 1.77 -2.32 -0.65
H -0.88 0.60 2.92
H 0.13 -0.62 3.74
H -1.19 -1.13 2.65
H -2.40 0.80 -0.25
H -0.55 0.50 -1.94
H -2.12 2.61 0.05
H 0.76 2.20 2.00
H 1.30 2.48 0.36
H -0.08 3.39 0.99

Changing bonds at start, saddle and product (Å; atoms numbered as listed): C9-H22 1.09, 1.42, 2.59; C2-H22 2.67, 1.40, 1.09